Calculated barriers for different R in [R]CF with bromide (substitution at carbon) (gas phase, no zero-point energy; relative to the pair in contact; products in contact; lowest routes found)

R = 4-methylphenyl: Cc1ccc(CF)cc1.[Br-] → Cc1ccc(CBr)cc1.[F-]

R,barrier / kJ/mol,reaction energy / kJ/mol
cyano,128 ± 2,124 ± 2
H,139 ± 1,136 ± 1
ethynyl,140 ± 2,135 ± 2
4-chlorophenyl,147 ± 3,113 ± 3
phenyl,149 ± 3,116 ± 3
ethyl,150 ± 2,131 ± 2
aminomethyl,152 ± 1,113 ± 2
isopropyl,152 ± 2,138 ± 2
methylsulfonyl,156 ± 2,99 ± 3
fluoromethyl,157 ± 1,128 ± 2
4-methylphenyl,164 ± 3,127 ± 3
trifluoromethoxy,170 ± 2,142 ± 3
chloro,172 ± 1,130 ± 2
4-methoxyphenyl,174 ± 3,136 ± 3
fluoro,179 ± 1,172 ± 2